Loss of ketene, calculated barrier and reaction energy (gas phase, electronic energies; products apart; closed-shell steps only; machine-learned potential)

barrier, reaction energy in kcal/mol
C#COC(C)N → C=C=O.C=CN: 24.4 ± 0.4, -10.7 ± 0.4
C=C(O)N(C(=C)CC)C(C)Br → C=C(CC)NC(C)Br.C=C=O: 42.3 ± 0.8, 12.0 ± 0.8
C=C(O)N(C(=C)CC)C(C)Br → C=C=O.CC/C(C)=N/C(C)Br: 48.1 ± 0.8, 10.6 ± 0.8
CC(=O)C(C=O)CC#N → C=C=O.N#CC/C=C/O: 55.3 ± 0.6, 34.7 ± 0.6
CC(=O)OCC(=O)OO → C=C=O.O=C(CO)OO: 77.7 ± 0.4, 38.5 ± 0.4
O=CCCc1ccc(F)cc1 → C=C1C=CC(F)=CC1.C=C=O: 87.7 ± 0.8, 53.1 ± 0.8